Reactions found by calculation (gas phase, electronic energies; reactants and products apart; machine-learned potential, ±3 kJ/mol)

reactant: C[C:1](SP)=[NH:2].NSC1=[CH:3]C[NH:4]1
product: C[C@:1](SP)([NH2:2])[C@@H:3]1C[N:4]=C1SN
bonds: broken N4-H5; formed C1-C3, N2-H5
barrier: 104 kJ/mol
reaction energy: -126 kJ/mol

reactant: C[C:1](=[NH:2])[S:3]P.NS[C:4]1=[CH:5]CN1
product: C[C:1]#[N:2].NS[C:4]1([S:3]P)NC[CH2:5]1
bonds: broken C1-S3, N2-H6; formed S3-C4, H6-C5
barrier: 115 kJ/mol
reaction energy: -89 kJ/mol

reactant: NS[C:3]1=[CH:4]CN1.PSC([CH3:1])=[NH:2]
product: NS[C:3]1([NH:2]C(SP)=[CH2:1])NC[CH2:4]1
bonds: broken C1-H5; formed N2-C3, H5-C4
barrier: 120 kJ/mol
reaction energy: -76 kJ/mol

reactant: CC(=N)[S:1][PH2:2].NS[C:3]1=[CH:4]CN1
product: CC(=N)[S:1][C@@:3]1(SN)NC[C@H:4]1[PH2:2]
bonds: broken S1-P2; formed S1-C3, P2-C4
barrier: 137 kJ/mol
reaction energy: -76 kJ/mol

---

reactant: C1=[C:3]2N[CH:4]12.C=NC(Cl)=[C:2]=[CH2:1]
product: C=N/C(Cl)=[CH:2]/[CH2:1][C:3]12C=[C:4]1N2
bonds: broken C4-H5; formed C1-C3, C2-H5
barrier: 30 kJ/mol
reaction energy: -195 kJ/mol

reactant: C12=[CH:3]C1[NH:4]2.C=NC(Cl)=[C:2]=[CH2:1]
product: C=N/C(Cl)=[C:2]1\[CH2:1][NH+:4]2[C-]3C2[CH:3]31
bonds: formed C1-N4, C2-C3
barrier: 48 kJ/mol
reaction energy: -209 kJ/mol